Easiest reactions found, calculated (gas phase, no zero-point energy; products apart; closed-shell steps only)

# C/C=C1/N=C(CC)CC1C
1. CCC1=CC(C)C(CC)=N1; barrier 322 ± 3 kJ/mol, ΔE = 4 ± 3 kJ/mol
2. CCC1=N[C@@]2(CC)C[C@H]2C1; barrier 333 ± 9 kJ/mol, ΔE = 44 ± 3 kJ/mol
3. C.C=CC1=CCC(CC)=N1; barrier 343 ± 3 kJ/mol, ΔE = 84 ± 3 kJ/mol

---

# BC1([SiH3])C=CN=C1O
1. BC1=C(O)N=CC1[SiH3]; barrier 50 ± 2 kJ/mol, ΔE = -10 ± 2 kJ/mol
2. Bn1ccc([SiH3])c1O; barrier 81 ± 2 kJ/mol, ΔE = -112 ± 2 kJ/mol
3. BC1([SiH3])C=CNC1=O; barrier 174 ± 2 kJ/mol, ΔE = -43 ± 2 kJ/mol

---

# CC1=CNOCN1C
1. C/N=C(\C)C=N.C=O; barrier 51 ± 2 kJ/mol, ΔE = -59 ± 3 kJ/mol
2. C/C(=C/N)N(C)C=O; barrier 190 ± 2 kJ/mol, ΔE = -214 ± 2 kJ/mol

---

# C/C(=N\O)[NH2+][BH2-]C(C)(C)O
1. BN/C(C)=N/O.CC(C)O; barrier 202 ± 3 kJ/mol, ΔE = -10 ± 3 kJ/mol
2. C.CC(=O)[BH2-][NH2+]/C(C)=N/O; barrier 325 ± 3 kJ/mol, ΔE = 30 ± 3 kJ/mol
3. C=C(NO)[NH2+][BH2-]C(C)(C)O; barrier 326 ± 3 kJ/mol, ΔE = 59 ± 3 kJ/mol

---

# C=C(CNN)[SiH2]C
1. C=C1CNN[SiH]1C.[H][H]; barrier 210 ± 2 kJ/mol, ΔE = 6 ± 2 kJ/mol
2. C=C(C=N)[SiH2]C.N; barrier 261 ± 2 kJ/mol, ΔE = -72 ± 2 kJ/mol

---

# C=CC(=C=CC(=C)O)CC
1. C=C(O)/C=C1\CC=C1CC; barrier 166 ± 2 kJ/mol, ΔE = -15 ± 2 kJ/mol
2. C=CC(=C=CC(C)=O)CC; barrier 252 ± 2 kJ/mol, ΔE = -43 ± 2 kJ/mol